Calculated reactions, lowest barriers found (gas phase, no zero-point energy; products apart; closed-shell steps only; machine-learned potential, ±0.6 kcal/mol)

{"reactant": "C#COCC(C)(C)NC", "reactions_kcal_mol": [{"product": "CNC(C)(C)CC=C=O", "barrier": 63.4, "reaction_energy": -39.7, "type": "[1,3] shift of a group"}, {"product": "C#CO[CH-]C(C)(C)[NH2+]C", "barrier": 67.0, "reaction_energy": 59.0, "type": "[1,3] hydrogen shift"}, {"product": "C=C1OCC(C)(C)N1C", "barrier": 67.6, "reaction_energy": -47.8}, {"product": "C#COCC(=C)C.CN", "barrier": 67.9, "reaction_energy": 20.5, "type": "loss of methylamine"}, {"product": "CNC1(C)CC[C]OC1", "barrier": 69.0, "reaction_energy": 5.7}]}